Calculated reaction energies (gas phase, no zero-point energy; reactants and products apart; machine-learned potential, ±0.8 kcal/mol)

Reactions of C=CBC(=C)N1C2N=S21.ONCPCS

| product | reaction energy (kcal/mol) | kind |
|---|---|---|
| C=C([BH-]1CCO[NH+]1CPCS)N1C2N=S21 | -40.8 |  |

Reactions of CC/C=N/C.CC1=NC1(O)F

| product | reaction energy (kcal/mol) | kind |
|---|---|---|
| C=N[C@H](CC)[C@]1(C)N[C@@]1(O)F | -25.2 | addition |
| C=N[C@H](CC)N1[C@@H](C)[C@@]1(O)F | -18.6 | addition |
| C/N=C/OC1(F)N=C1C.CC | +1.6 |  |